Computed reactant, transition state and product (gas phase, electronic energies; machine-learned potential, ±0.8 kcal/mol)

N#Cc1ccc(CCCl)cc1 → C=Cc1ccc(C#N)cc1.Cl (loss of hydrogen chloride)

Reactant (Å):
C -0.20 1.76 1.05
C -0.29 1.27 2.48
Cl 1.21 0.45 2.99
C -0.06 0.64 0.05
C 1.18 0.37 -0.54
C 1.31 -0.68 -1.44
C 0.21 -1.47 -1.75
C 0.34 -2.55 -2.68
N 0.45 -3.43 -3.44
C -1.03 -1.20 -1.17
C -1.15 -0.15 -0.27
H 0.64 2.45 0.96
H -1.11 2.33 0.84
H -1.10 0.55 2.60
H -0.44 2.10 3.17
H 2.03 0.98 -0.29
H 2.27 -0.89 -1.89
H -1.88 -1.82 -1.42
H -2.12 0.05 0.17

Transition state (Å), 62.9 kcal/mol above it:
C -0.23 1.59 1.13
C -0.52 1.25 2.45
Cl 1.85 1.41 3.24
C -0.13 0.54 0.07
C 1.07 0.35 -0.61
C 1.17 -0.63 -1.60
C 0.06 -1.41 -1.91
C 0.15 -2.41 -2.93
N 0.22 -3.22 -3.75
C -1.15 -1.22 -1.23
C -1.23 -0.25 -0.24
H 0.88 1.67 1.73
H -0.43 2.61 0.82
H -0.53 0.22 2.77
H -0.79 2.00 3.18
H 1.94 0.95 -0.36
H 2.10 -0.78 -2.12
H -2.00 -1.83 -1.48
H -2.17 -0.10 0.28

Product (Å), at 13.8 kcal/mol:
C -0.42 1.65 1.08
C -1.12 1.52 2.21
Cl 2.55 0.61 2.84
C -0.24 0.61 0.06
C 0.88 0.66 -0.77
C 1.10 -0.32 -1.72
C 0.19 -1.37 -1.86
C 0.40 -2.39 -2.84
N 0.57 -3.21 -3.64
C -0.94 -1.42 -1.04
C -1.15 -0.44 -0.09
H 1.32 0.87 2.58
H 0.09 2.59 0.89
H -1.63 0.59 2.47
H -1.21 2.33 2.91
H 1.59 1.46 -0.66
H 1.97 -0.29 -2.36
H -1.65 -2.23 -1.16
H -2.04 -0.47 0.52

Bond lengths, start to saddle to product (Å; atoms in order): C1–H12 1.09, 1.26, 2.43; C2–Cl3 1.79, 2.50, 3.83; Cl3–H12 2.90, 1.81, 1.28